Calculated reactions, lowest barriers found (electronic energies, gas phase; reactants and products apart; closed-shell steps only)

Start: C#CC(=C)N1CC1C
* C#C/C(C)=N/CC=C, reaction energy -10.9 ± 0.6 kcal/mol; Ea = 34.8 ± 0.6 kcal/mol
* C#C/C(C)=N\CC=C, reaction energy -14.4 ± 0.6 kcal/mol; Ea = 40.6 ± 0.6 kcal/mol
* C#CC1=NCC(C)C1, reaction energy -34.6 ± 0.6 kcal/mol; Ea = 43.2 ± 2.1 kcal/mol
* C#C/C(C)=N/C(=C)C, reaction energy -18.4 ± 0.6 kcal/mol; Ea = 51.8 ± 2.1 kcal/mol
* C#CC1=NC(C)CC1, reaction energy -36.2 ± 0.6 kcal/mol; Ea = 52.0 ± 2.1 kcal/mol
* C=C=C=C.CC1C=N1, reaction energy +37.5 ± 0.6 kcal/mol; Ea = 63.3 ± 0.6 kcal/mol
* C=C1CC2CN2C1=C, reaction energy -30.9 ± 0.6 kcal/mol; Ea = 65.0 ± 2.1 kcal/mol

* * *

Start: COC(COC(C)=O)(OC)c1ccc(F)cc1
* C=O.CO/C(COC(C)=O)=C1\C=CC(F)=CC1, reaction energy +47.8 ± 1.2 kcal/mol; Ea = 69.8 ± 1.2 kcal/mol
* C=C=O.COC(CO)(OC)c1ccc(F)cc1, reaction energy +39.2 ± 1.2 kcal/mol; Ea = 84.1 ± 1.2 kcal/mol

* * *

Start: C=CNPC.NSC1=NCC1
* CP/N=C/CC1(SN)CCN1, reaction energy -16.2 ± 0.8 kcal/mol; Ea = 26.9 ± 0.8 kcal/mol

* * *

Start: C=C(Cl)C(=O)F.NN(P)C1=COO1
* NN(P)[C@@]12OO[C@@H]1CC(Cl)=C(F)O2, reaction energy -27.9 ± 0.9 kcal/mol; Ea = 9.8 ± 0.9 kcal/mol
* NN(P)C(=O)[C@@H]1C[C@@](Cl)(C(=O)F)O1, reaction energy -111.5 ± 0.9 kcal/mol; Ea = 20.6 ± 0.9 kcal/mol